Addition, calculated reaction energy and barrier (gas phase, no zero-point energy; relative to separate molecules; closed-shell steps only; machine-learned potential)

reaction energy, barrier in kcal/mol
- CSC=O.O=CO → CSC(O)OC=O: -0.6 ± 0.5, 15.1 ± 0.5
- BO.O=CC(=O)O → O=CC(O)OBO: -39.7 ± 0.5, 16.1 ± 0.5
- C=CC=C.Oc1ccco1 → C/C=C/CC1C=CC(=O)O1: -38.6 ± 0.4, 16.6 ± 0.4
- Br.Clc1ccc(-c2ccco2)cc1 → Clc1ccc(C2=CC(Br)CO2)cc1: -3.8 ± 0.9, 22.9 ± 0.9
- C=NOSCO.CC#CPCN → CC(=C=PCN)N(C)OSCO: -9.9 ± 0.8, 28.6 ± 0.9
- [N-]=[N+]=N.c1coc(C2CC2)c1 → [N-]=[N+]=NC1C=C(C2CC2)OC1: -2.0 ± 0.8, 28.6 ± 0.8
- F.O=CC1CCC1 → OC(F)C1CCC1: -11.5 ± 0.5, 32.4 ± 0.5
- C=CC=C.O=CCC(=O)O → C=CC(C)OC(=O)CC=O: -14.0 ± 0.4, 33.4 ± 0.4
- Sc1ccco1.[SiH4] → [SiH3]C1(S)C=CCO1: -8.9 ± 0.5, 36.7 ± 0.5
- CP(C)c1ccco1.CS → CSC1(P(C)C)C=CCO1: -1.6 ± 0.7, 37.4 ± 0.8
- C=COC.O=CC=O → COCCC(=O)C=O: -27.2 ± 0.3, 38.9 ± 0.3
- Fc1ccco1.P → F[C@@H]1C=C[C@@H](P)O1: -13.9 ± 0.5, 41.6 ± 0.5
- Cl.N#Cc1ccc(-c2ccco2)cc1 → N#CC1=CC/C(=C2/OC=CC2Cl)C=C1: 29.8 ± 1.0, 44.1 ± 1.0
- C#N.c1coc(-c2ccco2)c1 → N#C[C@@H]1C=C[C@@H](c2ccco2)O1: -1.3 ± 0.9, 45.8 ± 0.8
- BO.N#Cc1ccc(C=O)cc1 → N#C[C@]1(BO)C=C[C@H](C=O)C=C1: 6.8 ± 0.8, 50.1 ± 0.8
- [SiH3]c1ccco1.c1cc[nH]c1 → [SiH3][C@@H]1OC=C[C@H]1[C@@H]1C=CN=C1: 16.6 ± 0.8, 50.4 ± 0.8
- Cl.c1ccc(-c2ccco2)cc1 → ClC1C=CC(c2ccco2)=CC1: 15.0 ± 0.8, 50.5 ± 0.9
- C=CC=C.COC(=O)c1ccco1 → C=C=CCC1(C(=O)OC)CC=CO1: 8.3 ± 0.5, 50.5 ± 0.5
- O=CC1CC1.c1ccncc1 → O=C(C1CC1)C1C=CCC=N1: 4.2 ± 0.8, 52.0 ± 0.8
- NO.O=Cc1ccco1 → NOC1(C=O)CC=CO1: -0.9 ± 0.6, 52.6 ± 0.7
- C#N.OB(O)c1ccco1 → [C-]#[N+]C1CC=C(B(O)O)O1: 14.5 ± 0.7, 66.1 ± 0.7
- CP(C)C=O.c1ccncc1 → CP(C)C(O)c1ccncc1: -17.1 ± 0.8, 73.5 ± 0.8
- FB(F)F.N#Cc1ccco1 → N#CC1=[O+]CC([B-](F)(F)F)=C1: 34.6 ± 0.8, 74.8 ± 0.8
- COCC=O.O=CO → COCC(O)C(=O)O: -21.5 ± 0.3, 81.8 ± 0.3
- CCC=O.Oc1ccccc1 → O=CCCC1C=CCC(O)=C1: 11.0 ± 0.5, 83.6 ± 0.5